Isomers by computed energy, kJ/mol (electronic energies, gas phase; best shapes found; ±1.9 kJ/mol)

isomer,energy
COc1ccc(CCO)cc1,0
COC1=CC=C2CCOC2C1,94
COC1=CCC2(C=C1)CCO2,169